Calculated reactions (gas phase, electronic energies; relative to separate molecules; closed-shell steps only)

reactant: C=[C:1]=[C:2](O)C(O)/[C:3](O)=[CH:4]/C
product: C=[C:1]1[C@:2]2(O)[C@H](O)[C@:3]2(O)[C@H:4]1C
bonds: formed C1–C4, C2–C3
barrier: 31.8 ± 0.5 kcal/mol

---

reactant: N=C1SN[NH:1][CH:2]1[O:3]N
product: N=c1s[nH][n:1][cH:2]1.N[OH:3]
bonds: broken N1–H4, C2–O3; formed O3–H4
barrier: 50.8 ± 0.6 kcal/mol

reactant: N1N[CH:2]([O:3][NH2:4])C(=[NH:1])S1
product: N1N[CH:2]=C([NH2:1])S1.[O:3]=[NH:4]
bonds: broken C2–O3, N4–H5; formed N1–H5
barrier: 54.1 ± 0.6 kcal/mol

reactant: NOC1NN[S:3][C:2]1=[NH:1]
product: NOC(NN[SH:3])[C:2]#[N:1]
bonds: broken N1–H4, C2–S3; formed S3–H4
barrier: 75.0 ± 0.6 kcal/mol

reactant: NO[CH:2]1NNSC1=[NH:1]
product: NO[C:2]1=C([NH2:1])SNN1
bonds: broken C2–H3; formed N1–H3
barrier: 80.0 ± 0.6 kcal/mol

---

reactant: C[C@H]1C=C[C@@H:1]2[C@H:2]1[C@:3]2(C)[SiH3:4]
product: C[C@H]1C=C[C@@H:1]([SiH3:4])[C:3](C)=[CH:2]1
bonds: broken C1–C2, C3–Si4; formed C1–Si4
barrier: 43.1 ± 2.1 kcal/mol

reactant: C[C@@]1([SiH3])[C@@H:2]2C=C[C@H:1](C)[C@H:3]12
product: CC1([SiH3])[CH:2]=CC=[C:1](C)[CH2:3]1
bonds: broken C1–H4, C2–C3; formed C3–H4
barrier: 51.6 ± 0.6 kcal/mol

---

reactant: O[C:1]1(C(Cl)Br)[CH2:2][CH2:3]1
product: O[C@@H:1]([C@H](Cl)Br)[CH:2]=[CH2:3]
bonds: broken C1–C3, C2–H4; formed C1–H4
barrier: 66.5 ± 0.6 kcal/mol

reactant: ClC(Br)[C:2]1([OH:1])C[CH2:3]1
product: ClC(Br)[C:2](C[CH3:3])=[O:1]
bonds: broken O1–H4, C2–C3; formed C3–H4
barrier: 73.9 ± 0.5 kcal/mol

reactant: Cl[CH:3](Br)[C:2]1([OH:1])CC1
product: Cl[C:3](Br)=[C:2]1CC1.[OH2:1]
bonds: broken O1–C2, C3–H4; formed O1–H4
barrier: 78.1 ± 0.5 kcal/mol

reactant: Cl[CH:3](Br)[C:2]1([OH:1])CC1
product: C1C[C:2]1=[O:1].Cl[CH2:3]Br
bonds: broken O1–H4, C2–C3; formed C3–H4
barrier: 104.0 ± 0.5 kcal/mol

---

reactant: C[C@]1(N)[CH:1]=C[C:2](=O)[C@@:3]1(C)[NH2:4]
product: CC(N)([CH2:1]C=[C:2]=O)[C:3](C)=[NH:4]
bonds: broken C2–C3, N4–H5; formed C1–H5
barrier: 77.2 ± 2.1 kcal/mol

reactant: C[C@@]1(N)C(=O)C=[CH:3][C@:1]1(C)[NH2:2]
product: CC(N)(C(=O)C=[CH2:3])[C:1](C)=[NH:2]
bonds: broken C1–C3, N2–H4; formed C3–H4
barrier: 86.8 ± 0.7 kcal/mol

---

reactant: C[C@@](F)(C#N)C(=O)[C@H:2]([CH3:1])[F:3]
product: CC(F)(C#N)C(=O)[CH:2]=[CH2:1].[FH:3]
bonds: broken C1–H4, C2–F3; formed F3–H4
barrier: 63.3 ± 0.7 kcal/mol

reactant: C[C@H](F)[C:1](=O)[C@:2](F)(C#N)[CH3:3]
product: CC(F)[CH:1]=O.N#C[C:2](F)=[CH2:3]
bonds: broken C1–C2, C3–H4; formed C1–H4
barrier: 81.2 ± 0.7 kcal/mol

reactant: C[C@H:1](F)[C:2](=O)[C@:3](C)(F)C#[N:4]
product: C[C:1](F)=[C:2]=O.C[C:3](F)=C=[NH:4]
bonds: broken C1–H5, C2–C3; formed N4–H5
barrier: 84.5 ± 0.7 kcal/mol

---

reactant: O[C@@H]1CCC[NH:1][C@H:2]1[Cl:3]
product: OC1CCC[N:1]=[CH:2]1.[ClH:3]
bonds: broken N1–H4, C2–Cl3; formed Cl3–H4
barrier: 23.3 ± 0.6 kcal/mol

reactant: O[C@@H:1]1[CH2:2]CCN[C@H:3]1[Cl:4]
product: O[C@H:1]([C@@H:3]1NCC[CH2:2]1)[Cl:4]
bonds: broken C1–C2, C3–Cl4; formed C1–Cl4, C2–C3
barrier: 58.3 ± 0.6 kcal/mol

reactant: Cl[C@@H]1NCC[CH2:3][C@H:2]1[OH:1]
product: ClC1NCC[CH:3]=[CH:2]1.[OH2:1]
bonds: broken O1–C2, C3–H4; formed O1–H4
barrier: 78.0 ± 0.6 kcal/mol

reactant: Cl[C@@H:3]1NCCC[C@H:2]1[OH:1]
product: Cl[C:3]1=[CH:2]CCCN1.[OH2:1]
bonds: broken O1–C2, C3–H4; formed O1–H4
barrier: 79.4 ± 0.6 kcal/mol

reactant: Cl[C@@H:3]1NCCC[C@H:2]1[OH:1]
product: Cl[CH2:3]NCCC[CH:2]=[O:1]
bonds: broken O1–H4, C2–C3; formed C3–H4
barrier: 93.9 ± 0.6 kcal/mol

reactant: Cl[C@@H]1NCC[CH2:3][C@H:2]1[OH:1]
product: ClC(NCC[CH3:3])[CH:2]=[O:1]
bonds: broken O1–H4, C2–C3; formed C3–H4
barrier: 94.7 ± 0.6 kcal/mol

---

reactant: C=CN(C)[CH:2]=[CH2:3].CC(=O)C(P)[OH:1]
product: C=CN(C)[C@H:2]([O:1][C@H](P)C(C)=O)[CH3:3]
bonds: broken O1–H4; formed O1–C2, H4–C3
barrier: 31.2 ± 0.8 kcal/mol

reactant: C=CN(C)[CH:2]=[CH2:3].O=C(C(O)P)[CH3:1]
product: C=CN(C)[C@H:2]([CH2:1]C(=O)[C@@H](O)P)[CH3:3]
bonds: broken C1–H4; formed C1–C2, H4–C3
barrier: 40.5 ± 0.8 kcal/mol

reactant: C=CN(C)[CH:3]=[CH2:2].CC(=O)C(O)[PH2:1]
product: C=CN(C)[CH2:3][CH2:2][PH:1]C(O)C(C)=O
bonds: broken P1–H4; formed P1–C2, H4–C3
barrier: 49.6 ± 0.8 kcal/mol